Lowest calculated barriers found (gas phase, no zero-point energy; products apart; machine-learned potential)

Reactant: O=C1[C@H]2C(Br)=C=N[C@@H]12
Product: [O-]c1c[n+]#cc(Br)c1
Barrier: 1.6 ± 2.1 kcal/mol
Reaction energy: -48.4 ± 2.2 kcal/mol

* * *

Reactant: C=C(C)CC(C)(S)CO
Product: C=C(C)C.CC(=S)CO
Barrier: 37.8 ± 0.6 kcal/mol
Reaction energy: 16.7 ± 0.6 kcal/mol

Reactant: C=C(C)CC(C)(S)CO
Product: CC1(S)COC(C)(C)C1
Barrier: 54.6 ± 0.6 kcal/mol
Reaction energy: -12.6 ± 0.6 kcal/mol

Reactant: C=C(C)CC(C)(S)CO
Product: C=C(C)/C=C(\C)CO.S
Barrier: 64.9 ± 0.7 kcal/mol
Reaction energy: 20.3 ± 0.7 kcal/mol

Reactant: C=C(C)CC(C)(S)CO
Product: C=C(C)C/C(C)=C\O.S
Barrier: 68.8 ± 0.7 kcal/mol
Reaction energy: 16.1 ± 0.6 kcal/mol

Reactant: C=C(C)CC(C)(S)CO
Product: C[C@H]1COC[C@](C)(S)C1
Barrier: 77.7 ± 0.6 kcal/mol
Reaction energy: -13.2 ± 0.6 kcal/mol

Reactant: C=C(C)CC(C)(S)CO
Product: C=C(C)CC(C)=S.CO
Barrier: 82.3 ± 0.6 kcal/mol
Reaction energy: 21.7 ± 0.6 kcal/mol

Reactant: C=C(C)CC(C)(S)CO
Product: C=C(C)CC(C)S.C=O
Barrier: 94.6 ± 0.6 kcal/mol
Reaction energy: 19.6 ± 0.6 kcal/mol

* * *

Reactant: CCC(C)(C=S)N=N
Product: CC[C@]1(C)N=[NH+][C@@H]1[S-]
Barrier: 27.1 ± 0.6 kcal/mol
Reaction energy: 25.2 ± 0.6 kcal/mol

Reactant: CCC(C)(C=S)N=N
Product: C/C(C=S)=N/N.C=C
Barrier: 44.2 ± 0.6 kcal/mol
Reaction energy: 17.5 ± 0.6 kcal/mol

Reactant: CCC(C)(C=S)N=N
Product: C/C(=C\S)N=N.C=C
Barrier: 46.2 ± 0.6 kcal/mol
Reaction energy: 20.2 ± 0.6 kcal/mol

Reactant: CCC(C)(C=S)N=N
Product: CCC1SNN=C1C
Barrier: 57.2 ± 0.6 kcal/mol
Reaction energy: -17.9 ± 0.6 kcal/mol